Computed activation energies (electronic energies, gas phase; relative to separate molecules; machine-learned potential, ±1 kcal/mol)

reaction, barrier (kcal/mol)
COC(=O)OCSC.FB(F)F >> COB(F)F.CSCOC(=O)F  39.2
COC(=O)OCSC.FB(F)F >> COC(=O)F.CSCOB(F)F  39.9
COC(=O)OCC(C)(C)C.FB(F)F >> CC(C)(C)COC(=O)F.COB(F)F  37.1
COC(=O)OCC(C)(C)C.FB(F)F >> CC(C)(C)COC1=[O+]C[B-](F)(F)O1.F  65.0
COC(=O)OCC(C)(C)C.FB(F)F >> C/[O+]=C\O[B-](F)(F)F.CC(C)(C)C=O  70.5
COC(=O)OC[Si](C)(C)C.FB(F)F >> COB(F)F.C[Si](C)(C)COC(=O)F  37.3
COC(=O)OC[Si](C)(C)C.FB(F)F >> CF.C[Si](C)(C)COC(=O)OB(F)F  54.3